Calculated relative energies of isomers, kcal/mol (gas phase, electronic energies; best shapes found; machine-learned potential, ±0.8 kcal/mol)

O=C(CCF)NCCO  0.0
NCCOC(=O)CCF  4.3
OC1(CCF)NCCO1  10.1

NSC(=O)N(CCl)[SiH2]OCP  0.0
NS/C(=N\CCl)PCO[SiH2]O  3.0
NSC(=O)PCO[SiH2]NCCl  5.1
NSC1(O)PCO[SiH2]N1CCl  9.5
C=PC(O)(SN)N(CCl)[SiH2]O  12.8